Loss of methylamine: 10 computed examples (electronic energies, gas phase; closed-shell steps only; machine-learned potential, ±2 kJ/mol)

barrier in kJ/mol
CNCCOC | C=COC.CN | 289
CNC(N)(P)CN | CN.N/C=C(\N)P | 283
CNCCN1NC=NC1F | C=CN1NC=NC1F.CN | 276
N#CCCOCN | CN.N#CCC=O | 274
CNC(N)(P)CN | CN.NCC(N)=P | 189
CNC1N=C(C)CO1 | CN.Cc1cocn1 | 209
NCCNC1=NC1 | C=NC1=NC1.CN | 476
CNC1(O)[SiH2]CC(N)=CS1 | CN.NC1=CSC(=O)[SiH2]C1 | 147
CNC(N)(P)CN | CN.N=C(P)CN | 221
CCN(CN)CBr | C/C=N/CBr.CN | 331